Computed reactions, easiest found (gas phase, no zero-point energy; products in contact; closed-shell steps only; ±0.6 kcal/mol)

Start: CC(C)(C)/[O+]=C/CC#N
* CC(C)(C)O/C=C\C#[NH+], ΔE -8.6 kcal/mol   barrier 62.8 kcal/mol
* CC(C)(C)[OH+]/C=C/C#N, ΔE 15.8 kcal/mol   barrier 70.5 kcal/mol
* CC(C)(C)[OH+]/C=C\C#N, ΔE 10.0 kcal/mol   barrier 74.1 kcal/mol
* CC(C)=[O+]C(C)CC#N, ΔE -17.1 kcal/mol   barrier 75.6 kcal/mol
* CC#N.CC1(C)CC=[O+]1, ΔE -4.8 kcal/mol   barrier 77.5 kcal/mol